Easiest reactions found, calculated (gas phase, no zero-point energy; products apart; closed-shell steps only; from a machine-learned potential)

{
  "reactant": "COP(=O)(OC)OCCCC(=O)O",
  "reactions_kj_mol": [
    {
      "product": "C=CCC(=O)O.COP(=O)(O)OC",
      "barrier": 193,
      "reaction_energy": 68,
      "error": 4
    },
    {
      "product": "COP1(O)(OC)OCCC=C(O)O1",
      "barrier": 212,
      "reaction_energy": 183,
      "error": 4
    },
    {
      "product": "COP(=O)(OC)OCCC=C=O.O",
      "barrier": 346,
      "reaction_energy": 160,
      "error": 4,
      "type": "loss of water"
    },
    {
      "product": "CO[PH](=O)OC.O=CCCC(=O)O",
      "barrier": 415,
      "reaction_energy": 167,
      "error": 4
    }
  ]
}

* * *

{
  "reactant": "CC#CCCCCC(=O)O",
  "reactions_kj_mol": [
    {
      "product": "CC1=C=CCCCC1(O)O",
      "barrier": 263,
      "reaction_energy": 93,
      "error": 2
    },
    {
      "product": "CC#CCCCC.O=C=O",
      "barrier": 321,
      "reaction_energy": -17,
      "error": 2,
      "type": "loss of carbon dioxide"
    },
    {
      "product": "CC#CCCCC=C=O.O",
      "barrier": 331,
      "reaction_energy": 162,
      "error": 2,
      "type": "loss of water"
    },
    {
      "product": "C/C=C1\\CCCC=C(O)O1",
      "barrier": 332,
      "reaction_energy": 35,
      "error": 2
    },
    {
      "product": "C=CCCC#CC.O=CO",
      "barrier": 427,
      "reaction_energy": 129,
      "error": 2,
      "type": "loss of formic acid"
    },
    {
      "product": "CC#CCCCCO.[C-]#[O+]",
      "barrier": 464,
      "reaction_energy": 119,
      "error": 2,
      "type": "loss of carbon monoxide"
    }
  ]
}

* * *

{
  "reactant": "CC(=O)NCCCC(C)C",
  "reactions_kj_mol": [
    {
      "product": "C=C(O)NCCCC(C)C",
      "barrier": 279,
      "reaction_energy": 106,
      "error": 3,
      "type": "[1,3] hydrogen shift"
    },
    {
      "product": "C=C=O.CC(C)CCCN",
      "barrier": 316,
      "reaction_energy": 177,
      "error": 3,
      "type": "loss of ketene"
    },
    {
      "product": "C.CC(C)CCCN=C=O",
      "barrier": 359,
      "reaction_energy": 61,
      "error": 3,
      "type": "loss of methane"
    },
    {
      "product": "C=CNC(C)=O.CC(C)C",
      "barrier": 398,
      "reaction_energy": 80,
      "error": 9
    },
    {
      "product": "C=N.CC(=O)CCC(C)C",
      "barrier": 442,
      "reaction_energy": 147,
      "error": 3
    }
  ]
}

* * *

{
  "reactant": "O=[N+]([O-])CCCN[N+](=O)[O-]",
  "reactions_kj_mol": [
    {
      "product": "O=[N+]([O-])CCC/N=[N+](\\[O-])O",
      "barrier": 161,
      "reaction_energy": 27,
      "error": 3,
      "type": "[1,3] hydrogen shift"
    },
    {
      "product": "C=CCN[N+](=O)[O-].O=NO",
      "barrier": 212,
      "reaction_energy": 77,
      "error": 3
    },
    {
      "product": "N=CCC[N+](=O)[O-].O=NO",
      "barrier": 218,
      "reaction_energy": -3,
      "error": 3
    }
  ]
}

* * *

{
  "reactant": "COCCCOP(=O)(OC)OC",
  "reactions_kj_mol": [
    {
      "product": "COCCC1OP1(O)(OC)OC",
      "barrier": 296,
      "reaction_energy": 207,
      "error": 4
    },
    {
      "product": "COCCC=O.CO[PH](=O)OC",
      "barrier": 434,
      "reaction_energy": 169,
      "error": 4
    }
  ]
}

* * *

{
  "reactant": "NC(=O)CCCCC(=O)O",
  "reactions_kj_mol": [
    {
      "product": "N=C(O)CCCCC(=O)O",
      "barrier": 194,
      "reaction_energy": 51,
      "error": 3,
      "type": "[1,3] hydrogen shift"
    },
    {
      "product": "C=C(O)O.C=CCC(N)=O",
      "barrier": 297,
      "reaction_energy": 211,
      "error": 3
    },
    {
      "product": "NC(=O)CCCC=C(O)O",
      "barrier": 320,
      "reaction_energy": 110,
      "error": 3,
      "type": "[1,3] hydrogen shift"
    },
    {
      "product": "CCCCC(N)=O.O=C=O",
      "barrier": 322,
      "reaction_energy": -19,
      "error": 3,
      "type": "loss of carbon dioxide"
    },
    {
      "product": "N.O=C=CCCCC(=O)O",
      "barrier": 333,
      "reaction_energy": 161,
      "error": 3,
      "type": "loss of ammonia"
    },
    {
      "product": "CCCCC(=O)O.N=C=O",
      "barrier": 360,
      "reaction_energy": 67,
      "error": 3,
      "type": "loss of isocyanic acid"
    }
  ]
}

* * *

{
  "reactant": "COC(=O)CCCC1CO1",
  "reactions_kj_mol": [
    {
      "product": "COC(=O)CCCCC=O",
      "barrier": 262,
      "reaction_energy": -85,
      "error": 9
    },
    {
      "product": "COC(=O)CC/C=C/CO",
      "barrier": 263,
      "reaction_energy": -41,
      "error": 2
    },
    {
      "product": "COC(=O)CCCC(C)=O",
      "barrier": 264,
      "reaction_energy": -120,
      "error": 9
    },
    {
      "product": "COC(=O)CC/C=C\\CO",
      "barrier": 272,
      "reaction_energy": -48,
      "error": 2
    },
    {
      "product": "CO/C(O)=C\\CCC1CO1",
      "barrier": 316,
      "reaction_energy": 123,
      "error": 2,
      "type": "[1,3] hydrogen shift"
    }
  ]
}

* * *

{
  "reactant": "CCCCCOC(F)(F)F",
  "reactions_kj_mol": [
    {
      "product": "C=CCCC.OC(F)(F)F",
      "barrier": 266,
      "reaction_energy": 67,
      "error": 3
    },
    {
      "product": "CCCCCF.O=C(F)F",
      "barrier": 293,
      "reaction_energy": 54,
      "error": 3
    },
    {
      "product": "C1CCCC1.OC(F)(F)F",
      "barrier": 348,
      "reaction_energy": 7,
      "error": 3
    },
    {
      "product": "CCC1CCOC1(F)F.F",
      "barrier": 427,
      "reaction_energy": 10,
      "error": 3,
      "type": "loss of hydrogen fluoride"
    }
  ]
}